Isomers by computed energy, kcal/mol (electronic energies, gas phase; best shapes found; ±0.8 kcal/mol)

| isomer | energy |
|---|---|
| C[C@]1(Cl)NCC[C@@]1(CCl)CBr | 0 |
| NCCC/C(CBr)=C(/Cl)CCl | 19 |
| C=C(Cl)CC(Br)(CCl)CCN | 21 |
| C=C(Cl)C(CCl)(CBr)CCN | 22 |